Lowest calculated barriers found (electronic energies, gas phase; products apart, ions in contact; closed-shell steps only; from a machine-learned potential)

{"reactant": "O=S(=O)(O)OCO", "reactions_kcal_mol": [{"product": "C=O.O=S(=O)(O)O", "barrier": 19.6, "reaction_energy": 16.5, "error": 0.5, "type": "loss of formaldehyde"}, {"product": "O=S(=O)=O.OCO", "barrier": 39.5, "reaction_energy": 26.3, "error": 0.5}, {"product": "O=CO.O=S(O)O", "barrier": 82.1, "reaction_energy": 1.1, "error": 0.5, "type": "loss of formic acid"}]}

---

{"reactant": "CC(C)(C)COS(=O)(=O)O", "reactions_kcal_mol": [{"product": "CC(C)(C)C[OH+]S(=O)(=O)[O-]", "barrier": 37.6, "reaction_energy": 15.1, "error": 0.7, "type": "[1,3] hydrogen shift"}, {"product": "CCC(C)(C)OS(=O)(=O)O", "barrier": 56.3, "reaction_energy": -1.1, "error": 0.7}, {"product": "COS(=O)(=O)OCC(C)C", "barrier": 91.0, "reaction_energy": 11.3, "error": 0.7}, {"product": "CC1(C)COS(=O)(O)(O)C1", "barrier": 92.1, "reaction_energy": 41.0, "error": 0.7}, {"product": "CC(C)(CO)CS(=O)(=O)O", "barrier": 109.7, "reaction_energy": -1.0, "error": 0.7}]}

---

{"reactant": "CC(=O)CCOS(=O)(=O)O", "reactions_kcal_mol": [{"product": "CC(=O)CC[OH+]S(=O)(=O)[O-]", "barrier": 28.9, "reaction_energy": 13.7, "error": 0.7}, {"product": "C=CC(C)=O.O=S(=O)(O)O", "barrier": 64.0, "reaction_energy": 19.4, "error": 0.7}, {"product": "CC1(O)CCOS(=O)(=O)O1", "barrier": 83.3, "reaction_energy": -0.2, "error": 0.7}, {"product": "CC(=O)CC1OS1(=O)(O)O", "barrier": 91.5, "reaction_energy": 61.1, "error": 1.2}, {"product": "C.O=C=CCOS(=O)(=O)O", "barrier": 96.5, "reaction_energy": 30.6, "error": 0.7, "type": "loss of methane"}]}

---

{"reactant": "CC(=O)NCOS(=O)(=O)O", "reactions_kcal_mol": [{"product": "C/C(O)=N\\COS(=O)(=O)O", "barrier": 51.7, "reaction_energy": 13.8, "error": 0.7, "type": "[1,3] hydrogen shift"}, {"product": "C=C([O-])[NH2+]COS(=O)(=O)O", "barrier": 79.8, "reaction_energy": 43.0, "error": 0.7, "type": "[1,3] hydrogen shift"}, {"product": "C.O=C=NCOS(=O)(=O)O", "barrier": 90.2, "reaction_energy": 24.2, "error": 0.7, "type": "loss of methane"}]}

---

{"reactant": "COC(=O)COS(=O)(=O)O", "reactions_kcal_mol": [{"product": "COC1(O)COS(=O)(=O)O1", "barrier": 22.1, "reaction_energy": 15.1, "error": 0.7}, {"product": "COCC(=O)OS(=O)(=O)O", "barrier": 78.9, "reaction_energy": 13.0, "error": 0.7}, {"product": "CO.O=C=COS(=O)(=O)O", "barrier": 82.8, "reaction_energy": 57.1, "error": 0.7, "type": "loss of methanol"}]}

---

{"reactant": "O=S(=O)(O)OCc1ccccc1", "reactions_kcal_mol": [{"product": "O=S1(=O)OC[C@H]2C=CC=C[C@@H]2O1", "barrier": 60.7, "reaction_energy": 25.7, "error": 0.9}, {"product": "O=Cc1ccccc1.O=S(O)O", "barrier": 79.7, "reaction_energy": 14.9, "error": 0.9}]}

---

{"reactant": "NCCOS(=O)(=O)O", "reactions_kcal_mol": [{"product": "NCC[OH+]S(=O)(=O)[O-]", "barrier": 42.8, "reaction_energy": 17.1, "error": 0.6, "type": "[1,3] hydrogen shift"}, {"product": "C1C[NH2+]1.O=S(=O)([O-])O", "barrier": 45.3, "reaction_energy": 19.2, "error": 0.6}, {"product": "O=S1(O)(O)NCCO1", "barrier": 62.6, "reaction_energy": 45.5, "error": 0.6}, {"product": "CC(N)OS(=O)(=O)O", "barrier": 63.1, "reaction_energy": -0.5, "error": 0.6}]}

---

{"reactant": "C=C(C)COS(=O)(=O)O", "reactions_kcal_mol": [{"product": "CC1(C)COS(=O)(=O)O1", "barrier": 34.6, "reaction_energy": -10.1, "error": 0.6}]}